Computed reactions, easiest found (gas phase, electronic energies; relative to the pair in contact; products in contact; ±0.04 eV)

reaction, reaction energy, barrier (eV)
C=[N+]([O-])[O-].CCC1=CC(=O)NC1=O>>C=[N+]([O-])OC1C(=O)NC([O-])=C1CC  0.60  0.66
C=[N+]([O-])[O-].CCC1=CC(=O)NC1=O>>CC1(CC[N+](=O)[O-])C=C([O-])NC1=O  -0.63  2.60
C=[N+]([O-])[O-].CCC1=CC(=O)NC1=O>>CCC[N+](=O)[O-].O=C1C=C=C([O-])N1  0.97  2.85
C=[N+]([O-])[O-].CCC1=CC(=O)NC1=O>>C=[N+]([O-])OCC.O=C1C=C=C([O-])N1  2.31  3.04
C/N=C/CC(C)=O.C=[N+]([O-])[O-]>>C/N=C/C=C(\C)[O-].C=[N+]([O-])O  0.55  0.64
C=[N+]([O-])[O-].Nc1ccc(C2=CC(=O)NC2=O)cc1>>C=[N+]([O-])OC1C(=O)NC([O-])=C1c1ccc(N)cc1  0.21  0.35